Computed reactions, easiest found (gas phase, no zero-point energy; products apart; ±3 kJ/mol)

CC[C@H](OC)[Si@@H](O)[C@@](C)(O)Cl

| product | barrier (kJ/mol) | reaction energy (kJ/mol) |
|---|---|---|
| CC[C@H](OC)[Si@@H](O)C(C)=O.Cl | 107 | 57 |
| CCC(OC)/[Si](O)=C(/C)O.Cl | 239 | 207 |
| CCC[Si@](O)(OC)[C@@](C)(O)Cl | 297 | -194 |
| CC[C@H](OC)[Si@@H]([O-])[OH+][C@@H](C)Cl | 310 | 80 |
| C.CC[C@H](OC)[Si@@H](O)C(=O)Cl | 379 | 33 |